Computed barriers and reaction energies (electronic energies, gas phase; products apart; closed-shell steps only; from a machine-learned potential)

C[C:1]1=CN=C(O)[CH:2]1C>>C[CH:1]1C=NC(O)=[C:2]1C
broken C2–H3; formed C1–H3
activation energy 35.2 ± 0.6 kcal/mol, ΔE +5.9 ± 0.6 kcal/mol

CC1=CN=[C:1](O)[CH:2]1C>>CC1=[C:2](C)[CH:1](O)N=C1
broken C2–H3; formed C1–H3
activation energy 35.7 ± 0.6 kcal/mol, ΔE +8.5 ± 0.6 kcal/mol

CC1=C[N:1]=C([OH:2])C1C>>CC1=C[NH:1]C(=[O:2])C1C
broken O2–H3; formed N1–H3
activation energy 41.3 ± 0.6 kcal/mol, ΔE -12.0 ± 0.6 kcal/mol

CC1=CN=[C:1](O)[CH:2]1[CH3:3]>>CC1=[CH:2][C:1](O)([CH3:3])N=C1
broken C2–C3; formed C1–C3
activation energy 47.1 ± 0.6 kcal/mol, ΔE +8.6 ± 0.6 kcal/mol

C[C:1]1=CN=C(O)[CH:2]1[CH3:3]>>C[C:1]1([CH3:3])C=NC(O)=[CH:2]1
broken C2–C3; formed C1–C3
activation energy 55.1 ± 0.6 kcal/mol, ΔE +7.6 ± 0.6 kcal/mol

* * *

C[O:1][C:2](C)(C)[CH2:3][BH:4]N>>C[C:2](C)=[CH2:3].C[O:1][BH:4]N
broken O1–C2, C3–B4; formed O1–B4
activation energy 28.6 ± 0.6 kcal/mol, ΔE -10.6 ± 0.6 kcal/mol

C[O:1][C:2](C)(C)[CH2:3]BN>>C[C:2](C)=[CH:3]BN.C[OH:1]
broken O1–C2, C3–H4; formed O1–H4
activation energy 61.8 ± 0.6 kcal/mol, ΔE +14.1 ± 0.6 kcal/mol

COC(C)(C)[CH2:1][BH:2][NH2:3]>>COC(C)(C)[CH3:1].[BH:2]=[NH:3]
broken C1–B2, N3–H4; formed C1–H4
activation energy 84.8 ± 0.6 kcal/mol, ΔE +33.1 ± 0.6 kcal/mol

C[C:3](C)(CBN)[O:2][CH3:1]>>C[CH:3](C)CBN.[CH2:1]=[O:2]
broken C1–H4, O2–C3; formed C3–H4
activation energy 89.9 ± 2.1 kcal/mol, ΔE +13.4 ± 0.6 kcal/mol

CO[C:1](C)([CH3:2])[CH2:3]BN>>CO[C:1](C)=[CH2:2].NB[CH3:3]
broken C1–C3, C2–H4; formed C3–H4
activation energy 90.4 ± 0.6 kcal/mol, ΔE +17.8 ± 0.6 kcal/mol

CO[C:1](C)([CH3:2])[CH2:3]BN>>CO[CH:1](C)[CH2:2][CH2:3]BN
broken C1–C3, C2–H4; formed C1–H4, C2–C3
activation energy 119.0 ± 0.6 kcal/mol, ΔE +3.7 ± 0.6 kcal/mol

* * *

C#C[CH:5]1[CH2:1][N:2]=[N:3][NH:4]1>>C#C[C:5]([CH3:1])=[NH:4].[N:2]#[N:3]
broken C1–N2, N3–N4, C5–H6; formed C1–H6
activation energy 38.4 ± 0.5 kcal/mol, ΔE -51.4 ± 0.5 kcal/mol

C([CH:2]1CN=N[NH:1]1)#[CH:3]>>C(=[CH:2]CN=[N+]=[N-:1])=[CH2:3]
broken N1–C2, N1–H4; formed C3–H4
activation energy 73.6 ± 0.6 kcal/mol, ΔE +3.4 ± 0.5 kcal/mol

C([CH:3]1C[N:1]=N[NH:2]1)#[CH:4]>>C1=[CH:3]C[N:1](N=[NH:2])[CH:4]=1
broken N2–C3; formed N1–C4
activation energy 75.2 ± 0.5 kcal/mol, ΔE +41.8 ± 0.5 kcal/mol

C#[C:3][CH:2]1NN=N[CH2:1]1>>C#[CH:3].n1n[cH:1][cH:2][nH]1
broken C1–H4, C2–C3; formed C3–H4
activation energy 80.3 ± 2.1 kcal/mol, ΔE -1.4 ± 0.5 kcal/mol

N1=N[CH2:1][CH:2]([C:3]#[CH:4])N1>>[C:3]=[CH2:4].n1n[cH:1][cH:2][nH]1
broken C1–H5, C2–C3; formed C4–H5
activation energy 82.0 ± 0.5 kcal/mol, ΔE +44.1 ± 0.5 kcal/mol

C([CH:3]1N[N:2]=N[CH2:1]1)#[CH:4]>>C1=[CH:3]N[N:2](N=[CH2:1])[CH:4]=1
broken C1–C3; formed N2–C4
activation energy 100.8 ± 0.5 kcal/mol, ΔE +36.8 ± 0.5 kcal/mol

* * *

C[S:1][CH2:2][CH2:3]CCNN>>C[SH:1].NNCC[CH:3]=[CH2:2]
broken S1–C2, C3–H4; formed S1–H4
activation energy 70.7 ± 0.7 kcal/mol, ΔE +23.0 ± 0.6 kcal/mol

CSCCC[CH2:1][NH:2][NH2:3]>>CSCCC[CH:1]=[NH:2].[NH3:3]
broken C1–H4, N2–N3, N2–H5; formed N2–H4, N3–H5
activation energy 84.3 ± 0.6 kcal/mol, ΔE -13.2 ± 0.6 kcal/mol